Lowest calculated barriers found (gas phase, no zero-point energy; reactants and products apart; closed-shell steps only; machine-learned potential)

# CC(=O)C1CCC(=O)C1
→ C=C(O)C1CCC(=O)C1: activation energy 69.2 ± 0.4 kcal/mol, energy change 10.5 ± 0.4 kcal/mol  ([1,3] hydrogen shift)
→ C=C1O[C@]2(O)CC[C@H]1C2: activation energy 79.3 ± 0.4 kcal/mol, energy change 13.9 ± 0.4 kcal/mol
→ CC=O.O=C1C=CCC1: activation energy 80.7 ± 0.4 kcal/mol, energy change 24.5 ± 0.4 kcal/mol  (loss of acetaldehyde)
→ CC(=O)C(C)CC=C=O: activation energy 88.3 ± 0.4 kcal/mol, energy change 21.0 ± 0.4 kcal/mol
→ C=C=O.O=C1CCCC1: activation energy 90.1 ± 0.4 kcal/mol, energy change 28.6 ± 0.4 kcal/mol  (loss of ketene)

---

# CC(C)C/N=C\C=O
→ CC(C)/C=N/C=C\O: activation energy 32.6 ± 0.6 kcal/mol, energy change -6.2 ± 0.6 kcal/mol  ([1,5] hydrogen shift)
→ C=CC.C=NCC=O: activation energy 55.6 ± 0.6 kcal/mol, energy change 24.5 ± 0.6 kcal/mol  (loss of propene)
→ CC(C)/C=[NH+]/C=C\[O-]: activation energy 57.5 ± 0.6 kcal/mol, energy change 6.7 ± 0.6 kcal/mol  ([1,2] hydrogen shift)

---

# CC1=C(N)CCC(F)O1
→ CC1=C(N)CC=CO1.F: activation energy 55.6 ± 0.6 kcal/mol, energy change 16.9 ± 0.6 kcal/mol  (loss of hydrogen fluoride)
→ C=C(N)C(C)=O.C=CF: activation energy 57.6 ± 0.7 kcal/mol, energy change 28.5 ± 0.6 kcal/mol  (retro-[4+2] cycloaddition)
→ C[C@H]1O[C@H](F)CCC1=N: activation energy 71.2 ± 0.6 kcal/mol, energy change -1.4 ± 0.6 kcal/mol  ([1,3] hydrogen shift)
→ C[C@H]1O[C@@H](F)CCC1=N: activation energy 74.3 ± 0.6 kcal/mol, energy change 0.3 ± 0.6 kcal/mol  ([1,3] hydrogen shift)
→ C=C=C(N)CCC(O)F: activation energy 82.2 ± 0.6 kcal/mol, energy change 27.9 ± 0.6 kcal/mol
→ C/C=C(\N)CCC(=O)F: activation energy 94.5 ± 0.6 kcal/mol, energy change -9.5 ± 0.6 kcal/mol
→ CCC(F)OC(C)=C=N: activation energy 113.9 ± 0.6 kcal/mol, energy change 31.8 ± 0.6 kcal/mol

---

# NOCCC=C=S
→ [S-]C1=CCCO[NH2+]1: activation energy 7.8 ± 0.5 kcal/mol, energy change -1.3 ± 0.5 kcal/mol  (ring closure (ring of 6))
→ N.O=CCC=C=S: activation energy 75.8 ± 0.5 kcal/mol, energy change -31.8 ± 0.5 kcal/mol  (loss of ammonia)

---

# C#CN1[C@H]2O[C@H]21.C/C(O)=C/CN
→ C=C(N1[C@H]2O[C@H]21)[C@](C)(O)/C=C\N: activation energy 43.1 ± 0.8 kcal/mol, energy change -44.5 ± 0.8 kcal/mol  (addition)

---

# C=C1CCCC=C1C(C)=O
→ CC(=O)C1=C(C)CCC=C1: activation energy 63.0 ± 0.4 kcal/mol, energy change -0.7 ± 0.4 kcal/mol  ([1,5] hydrogen shift)
→ C=CC(=C)C(C=C)C(C)=O: activation energy 91.1 ± 0.4 kcal/mol, energy change 24.8 ± 0.4 kcal/mol
→ C=C=C(/C=C\CC)C(C)=O: activation energy 115.8 ± 0.4 kcal/mol, energy change 32.4 ± 0.4 kcal/mol

---

# CC1CSNC=N1
→ C/C=N/C=N.C=S: activation energy 44.2 ± 0.5 kcal/mol, energy change 32.5 ± 0.5 kcal/mol  (retro-[4+2] cycloaddition)
→ CC(C=S)NC=N: activation energy 70.0 ± 0.5 kcal/mol, energy change 1.5 ± 0.5 kcal/mol
→ CCC=[N+]=CN[S-]: activation energy 70.3 ± 0.5 kcal/mol, energy change 20.4 ± 0.5 kcal/mol
→ CC1C[NH+]([S-])C=N1: activation energy 70.4 ± 2.1 kcal/mol, energy change 20.5 ± 0.5 kcal/mol  ([1,2] shift of a group)
→ [C-]#[N+]C(C)CSN: activation energy 74.0 ± 0.5 kcal/mol, energy change 17.0 ± 0.5 kcal/mol
→ C.C1=NC=NSC1: activation energy 78.0 ± 0.5 kcal/mol, energy change 15.0 ± 0.5 kcal/mol  (loss of methane)

---

# C=C=CN/C(C)=N/OC
→ C=C=C/N=C(\C)NOC: activation energy 47.5 ± 0.6 kcal/mol, energy change 7.9 ± 0.6 kcal/mol  ([1,3] hydrogen shift)
→ C=C1NC=C(C)N1OC: activation energy 67.3 ± 2.1 kcal/mol, energy change -16.1 ± 0.6 kcal/mol
→ C=C1CN=C(C)N1OC: activation energy 72.0 ± 0.6 kcal/mol, energy change -24.8 ± 0.6 kcal/mol

---

# C=NCN(N)S
→ C=NCN([NH3+])[S-]: activation energy 31.0 ± 0.4 kcal/mol, energy change 20.2 ± 0.4 kcal/mol  ([1,3] hydrogen shift)
→ NN1CNCS1: activation energy 41.0 ± 0.5 kcal/mol, energy change -14.2 ± 0.4 kcal/mol
→ C=N/C=N\N.S: activation energy 46.4 ± 2.0 kcal/mol, energy change -5.7 ± 0.4 kcal/mol  (loss of hydrogen sulfide)
→ SN1CNCN1: activation energy 55.4 ± 0.4 kcal/mol, energy change -10.1 ± 0.4 kcal/mol

---

# C=C=C1O[C@H]2NC[C@@H]1[C@]2(C)F
→ C=C=C(O)[C@@H]1CN=C[C@@]1(C)F: activation energy 47.4 ± 0.8 kcal/mol, energy change -1.2 ± 0.8 kcal/mol
→ C=CC(=O)[C@@H]1CN=C[C@@]1(C)F: activation energy 49.9 ± 0.8 kcal/mol, energy change -27.0 ± 0.8 kcal/mol

---

# C/C(=C/O)CCC(N)O
→ C/C(=C/O)CCC=O.N: activation energy 49.9 ± 0.6 kcal/mol, energy change 15.0 ± 0.6 kcal/mol  (loss of ammonia)
→ C/C(=C/O)CCC=N.O: activation energy 63.1 ± 0.6 kcal/mol, energy change 11.7 ± 0.6 kcal/mol  (loss of water)
→ C[C@]1(CO)CC[C@H](N)O1: activation energy 64.3 ± 0.6 kcal/mol, energy change -6.8 ± 0.6 kcal/mol
→ C=C(C)C=O.CC(N)O: activation energy 74.4 ± 0.6 kcal/mol, energy change 15.5 ± 0.6 kcal/mol
→ CC/C(C)=C\O.N=CO: activation energy 105.6 ± 0.6 kcal/mol, energy change 15.5 ± 0.6 kcal/mol

---

# CC1=C=CC(C=N)(C=O)CS1
→ C#CC(C)=S.C=C(C=N)C=O: activation energy 33.4 ± 0.8 kcal/mol, energy change 16.8 ± 0.8 kcal/mol  (retro-[4+2] cycloaddition)
→ C=S.CC#C/C=C(\C=N)C=O: activation energy 33.5 ± 0.8 kcal/mol, energy change 16.5 ± 0.8 kcal/mol  (retro-[4+2] cycloaddition)
→ C#N.CC1=C=C/C(=C\O)CS1: activation energy 37.6 ± 0.8 kcal/mol, energy change 11.2 ± 0.8 kcal/mol  (loss of hydrogen cyanide)
→ C=O.CC1=C=CC(C=N)=CS1: activation energy 66.8 ± 0.8 kcal/mol, energy change 17.0 ± 0.8 kcal/mol  (loss of formaldehyde)